Substituent effects on [R]CC(=O)Cl with dimethylborane (addition), computed (gas phase, no zero-point energy; relative to separate molecules; lowest routes found; ±0.03 eV)

R = allyl: C=CCCC(=O)Cl.CBC → C=CCCC(Cl)OB(C)C

| R | barrier relative to R = H (eV) | reaction energy (eV) |
|---|---|---|
| 4-aminophenyl | -0.04 | -2.09 |
| H | 0.00 | -2.04 |
| methyl | 0.01 | -2.03 |
| allyl | 0.01 | -2.06 |
| chloro | 0.01 | -2.17 |
| amino | 0.03 | -2.05 |
| difluoromethyl | 0.05 | -2.15 |
| chloromethyl | 0.06 | -2.14 |
| trifluoromethoxy | 0.06 | -2.21 |
| mercapto | 0.09 | -2.14 |
| fluoro | 0.09 | -2.19 |
| isopropyl | 0.11 | -2.02 |
| dimethylamino | 0.12 | -1.97 |
| dimethylphosphino | 0.16 | -1.99 |
(R = H: 0.36 eV)